Reactions found by calculation (gas phase, electronic energies; reactants and products apart; closed-shell steps only)

C#CC([OH:1])/[C:2](SC)=[CH:3]/C → C#C[C@H]1[O:1][C@@:2]1(SC)[CH2:3]C (rearrangement): broken O1–H4; formed O1–C2, C3–H4; activation energy 60 ± 1 kcal/mol, ΔE = 8 ± 1 kcal/mol

CS/[C:3]([CH:2](O)C#[CH:1])=[CH:4]\C → CS[C:3]#[C:4]C.O[CH:2]=C=[CH2:1] (fragmentation): broken C2–C3, C4–H5; formed C1–H5; activation energy 68 ± 1 kcal/mol, ΔE = 33 ± 1 kcal/mol

C#CC(O)/C(=C/[CH3:1])[S:2][CH3:3] → C#CC(O)C(C=[CH2:1])=[S:2].[CH4:3] (loss of methane): broken C1–H4, S2–C3; formed C3–H4; activation energy 69 ± 1 kcal/mol, ΔE = 14 ± 1 kcal/mol

C#[C:1][CH:2](/C(=C/C)SC)[OH:3] → C#[CH:1].C/C=C(\SC)[CH:2]=[O:3] (loss of acetylene): broken C1–C2, O3–H4; formed C1–H4; activation energy 73 ± 1 kcal/mol, ΔE = 10 ± 1 kcal/mol

C/C=C(\SC)C([C:2]#[CH:1])[OH:3] → C/C=C(\SC)C1[C:2](=[CH2:1])[O:3]1 (rearrangement): broken O3–H4; formed C1–H4, C2–O3; activation energy 75 ± 1 kcal/mol, ΔE = -1 ± 1 kcal/mol

O=[C:1]=NC1=C([OH:2])CCC1 → O=[CH:1]/N=C1/CCCC1=[O:2] ([1,5] hydrogen shift): broken O2–H3; formed C1–H3; activation energy 49 ± 1 kcal/mol, ΔE = 11 ± 1 kcal/mol

O=[C:1]=[N:2]C1=C([OH:3])CC[CH2:4]1 → O=[CH:1][NH:2]C1=[CH:4]CCC1=[O:3] (rearrangement): broken O3–H5, C4–H6; formed C1–H6, N2–H5; activation energy 60 ± 1 kcal/mol, ΔE = -9 ± 1 kcal/mol

C1CC(N=[C:2]=[O:1])=C([OH:3])C1 → C1Cc2n[c:2]([OH:1])[o:3]c2C1 (rearrangement): broken O3–H4; formed O1–H4, C2–O3; activation energy 64 ± 1 kcal/mol, ΔE = 7 ± 1 kcal/mol

O=C=NC1=[C:1]([OH:2])[CH2:3]CC1 → O=C=NC(CC[CH3:3])=[C:1]=[O:2] (rearrangement): broken C1–C3, O2–H4; formed C3–H4; activation energy 89 ± 1 kcal/mol, ΔE = 21 ± 1 kcal/mol

C/C=C(\P)[C:2]#[CH:1].C1N[C@H]2[CH2:3][C@H:4]2O1 → C/C=C(\P)[C:2]1=[CH:1][CH2:3][C@@H]2NCO[C@@H:4]21 (two become one): broken C3–C4; formed C1–C3, C2–C4; activation energy 59 ± 2 kcal/mol, ΔE = -72 ± 1 kcal/mol

C/[CH:2]=C(\P)C#[CH:1].C1N[C@H]2[C@@H](O1)[CH2:3]2 → C[C@H:2](C(P)=C=[CH2:1])[C@@H:3]1[C@H]2NCO[C@H]21 (addition): broken C3–H4; formed C1–H4, C2–C3; activation energy 64 ± 1 kcal/mol, ΔE = -25 ± 1 kcal/mol

C/[CH:2]=C(\P)C#[CH:1].C1N[C@H]2[C@@H](O1)[CH2:3]2 → C[CH2:2]C(P)=C=[CH:1][C@H:3]1[C@H]2NCO[C@H]21 (addition): broken C3–H4; formed C1–C3, C2–H4; activation energy 67 ± 1 kcal/mol, ΔE = -25 ± 1 kcal/mol

CC1(CO)C[NH:1][CH2:2][S:3]1 → CC(CO)(C[N:1]=[CH2:2])[SH:3] (rearrangement): broken N1–H4, C2–S3; formed S3–H4; activation energy 46 ± 1 kcal/mol, ΔE = 14 ± 1 kcal/mol

OC[C:2]1([CH3:1])CNC[S:3]1 → OC[C:2](CNC[SH:3])=[CH2:1] (rearrangement): broken C1–H4, C2–S3; formed S3–H4; activation energy 67 ± 1 kcal/mol, ΔE = 23 ± 1 kcal/mol

C[C:1]1([CH2:2]O)CNC[S:3]1 → C/[C:1](CNC[SH:3])=[CH:2]\O (rearrangement): broken C1–S3, C2–H4; formed S3–H4; activation energy 72 ± 1 kcal/mol, ΔE = 20 ± 1 kcal/mol

C[C:1]1([CH2:2]O)CNC[S:3]1 → C/[C:1](CNC[SH:3])=[CH:2]/O (rearrangement): broken C1–S3, C2–H4; formed S3–H4; activation energy 73 ± 1 kcal/mol, ΔE = 14 ± 1 kcal/mol

C[C:1]1(CO)[CH2:2]NC[S:3]1 → C/[C:1](CO)=[CH:2]\NC[SH:3] (rearrangement): broken C1–S3, C2–H4; formed S3–H4; activation energy 78 ± 2 kcal/mol, ΔE = 16 ± 1 kcal/mol

C[C:1]1(CO)SC[NH:3][CH2:2]1 → C[CH:1](CO)SC[N:3]=[CH2:2] (rearrangement): broken C1–C2, N3–H4; formed C1–H4; activation energy 101 ± 1 kcal/mol, ΔE = 21 ± 1 kcal/mol

FC1=N[CH:1](F)[CH2:2]1 → FC(/N=[CH:1]/F)=[CH2:2] (ring opening): broken C1–C2; activation energy 31 ± 1 kcal/mol, ΔE = -5 ± 1 kcal/mol

F[C:1]1=N[CH:2]([F:3])C1 → F[C:1]1([F:3])C[CH:2]=N1 ([1,3] shift of a group): broken C2–F3; formed C1–F3; activation energy 64 ± 1 kcal/mol, ΔE = -1 ± 1 kcal/mol

F[C:1]1=[N:2][CH:3](F)[CH2:4]1 → F[C:1]#[N:2].F[CH:3]=[CH2:4] (retro-[2+2] cycloaddition): broken C1–C4, N2–C3; activation energy 70 ± 1 kcal/mol, ΔE = 28 ± 1 kcal/mol

FC1=[N:1]C(F)[CH2:2]1 → FC1=[CH:2]C(F)[NH:1]1 (rearrangement): broken C2–H3; formed N1–H3; activation energy 102 ± 1 kcal/mol, ΔE = 14 ± 1 kcal/mol

CCC[CH:1](F)F.C[B:2](NS)[CH2:3]Br → Br[CH3:3].CCC[C:1](F)(F)[B:2](C)NS (exchange): broken C1–H4, B2–C3; formed C1–B2, H4–C3; activation energy 73 ± 1 kcal/mol, ΔE = 4 ± 1 kcal/mol

CO[CH2:1][O:2][CH2:3]/C=[CH:4]/F → CO[CH:1]=[O:2].F[CH2:4]C=[CH2:3] (fragmentation): broken C1–H5, O2–C3; formed C4–H5; activation energy 49 ± 1 kcal/mol, ΔE = -12 ± 1 kcal/mol

COCOC/[CH:1]=[CH:2]/[F:3] → COCOC[C:1]#[CH:2].[FH:3] (loss of hydrogen fluoride): broken C1–H4, C2–F3; formed F3–H4; activation energy 78 ± 1 kcal/mol, ΔE = 24 ± 1 kcal/mol

COC[O:1][CH2:2]/[CH:3]=C/F → COC[OH:1].FC=[C:3]=[CH2:2] (fragmentation): broken O1–C2, C3–H4; formed O1–H4; activation energy 78 ± 1 kcal/mol, ΔE = 29 ± 1 kcal/mol

F/C=C/C[O:4][CH2:3][O:2][CH3:1] → F/C=C/C[O:4][CH3:1].[O:2]=[CH2:3] (loss of formaldehyde): broken C1–O2, C3–O4; formed C1–O4; activation energy 79 ± 1 kcal/mol, ΔE = 16 ± 1 kcal/mol

F/[CH:4]=[CH:3]/COC[O:2][CH3:1] → F[C@H:4]1[O:2]COC[C@H:3]1[CH3:1] (rearrangement): broken C1–O2; formed C1–C3, O2–C4; activation energy 86 ± 1 kcal/mol, ΔE = -34 ± 1 kcal/mol

F/[CH:4]=[CH:3]/COC[O:2][CH3:1] → F[C@@H:4]([CH3:1])[C@H:3]1COC[O:2]1 (rearrangement): broken C1–O2; formed C1–C4, O2–C3; activation energy 89 ± 1 kcal/mol, ΔE = -26 ± 1 kcal/mol

CC1CO/[C:1]1=C(Cl)\N=[CH:2]/Cl → C[C@H]1CO[C@@:1]12C(Cl)=N[C@H:2]2Cl (ring closure (ring of 4)): formed C1–C2; activation energy 51 ± 1 kcal/mol, ΔE = 1 ± 1 kcal/mol

C[CH:1]1C[O:2]/[C:3]1=C(Cl)\N=C/Cl → C[C:1](C[OH:2])=[C:3]=C(Cl)/N=C\Cl (rearrangement): broken C1–H4, O2–C3; formed O2–H4; activation energy 94 ± 1 kcal/mol, ΔE = 6 ± 1 kcal/mol